Lowest calculated barriers found (gas phase, no zero-point energy; products apart)

product, barrier, reaction energy (kcal/mol)

FCCC1=C(P)CCC1
FCC[C@]12CCC[C@H]1P2	50.6 ± 2.1	-2.9 ± 0.6
C=C1CCCC1=P.CF	77.5 ± 0.6	24.1 ± 0.6  (loss of fluoromethane)
CCCC(=C=P)CCF	86.2 ± 0.6	23.6 ± 0.6
C=C(P)/C(=C\C)CCF	89.0 ± 0.6	17.6 ± 0.6